Isomers, calculated energies in kcal/mol (gas phase, no zero-point energy; best shapes found; from a machine-learned potential, ±0.5 kcal/mol)

| isomer | energy |
|---|---|
| CC(PCl)N(C)C | 0 |
| CPC(Cl)N(C)C | 9 |
| CPC(C)N(C)Cl | 32 |